Computed activation energies (electronic energies, gas phase; closed-shell steps only)

Start: CCC[C@H]1CC[C@@]1(C)O

| product | barrier (kcal/mol) |
|---|---|
| CC/C=C/C(C)(O)CC | 72.2 ± 2.0 |
| CCCC(CC)C(C)=O | 74.2 ± 0.4 |
| CCCCCCC(C)=O | 74.4 ± 0.4 |
| C.CCCC1CCC1=O | 88.7 ± 0.4 |
| C=C(O)CCCCCC | 96.0 ± 0.4 |